Calculated relative energies of isomers, kJ/mol (electronic energies, gas phase; best shapes found; machine-learned potential, ±1.8 kJ/mol)

isomer,energy
C/C=C\C=C/C(C)=O,0
C=C/C=C\CC(C)=O,10
CC(=O)CC1C=CC1,53
C[C@]12C[C@H]1C=CCO2,65

isomer,energy
CC1(O)CC=C(C(C)(C)C)O1,0
C=CC(OC(C)=O)C(C)(C)C,2
CC(C)(C)[C@H]1C=C[C@](C)(O)O1,19
CC(=O)O[C@H]1C[C@@H]1C(C)(C)C,33
C=CC(O)C(C)(C)CC(C)=O,49
C=CC(OC(=C)O)C(C)(C)C,116